Lowest calculated barriers found (gas phase, electronic energies; reactants and products apart; from a machine-learned potential)

C[C@@H]1N[C@]1(O)Br.O=CCC(O)=S

| product | barrier (kcal/mol) | reaction energy (kcal/mol) |
|---|---|---|
| C[C@@H]1N([C@@H](O)CC(O)=S)[C@]1(O)Br | 30 ± 1 | -18 ± 1 |

CCCC(C)OCP

| product | barrier (kcal/mol) | reaction energy (kcal/mol) |
|---|---|---|
| C=P.CCCC(C)O | 50 ± 1 | +14 ± 1 |
| C/C=C\CC.OCP | 70 ± 1 | +18 ± 1 |
| CCCCC.O=CP | 88 ± 2 | +8 ± 1 |
| C.CC/C=C/OCP | 93 ± 2 | +20 ± 1 |

C=C(F)N(C#CF)CCl

| product | barrier (kcal/mol) | reaction energy (kcal/mol) |
|---|---|---|
| FC1=[C-][N+](CCl)=C(F)C1 | 30 ± 1 | -3 ± 1 |
| C=C(F)[N+](/[C-]=C/F)=C/Cl | 54 ± 1 | +14 ± 1 |
| C=C=[N+]([C-]=C(F)F)CCl | 63 ± 1 | +30 ± 1 |
| FC1=NC(CCl)=C(F)C1 | 71 ± 1 | -65 ± 1 |

C#CC(S)C=N.[O-]C1=C=[NH+]CO1

| product | barrier (kcal/mol) | reaction energy (kcal/mol) |
|---|---|---|
| C#CC(S)/C=[NH+]\C1=C([O-])OCN1 | 10 ± 1 | -31 ± 1 |

C[C@@H]1C(=O)N=C(O)[C@H]1C

| product | barrier (kcal/mol) | reaction energy (kcal/mol) |
|---|---|---|
| C[C@@H]1C(=O)NC(=O)[C@H]1C | 38 ± 1 | -17 ± 1 |
| C/C=C(/C)C(O)N=C=O | 82 ± 1 | +24 ± 1 |
| CCC(C)C(=O)N=C=O | 84 ± 1 | +3 ± 1 |
| CC(=C=O)C(C)C(=N)O | 88 ± 1 | +30 ± 1 |
| C=C[C@H](C)[C@H](O)N=C=O | 93 ± 1 | +24 ± 1 |
| CC1=C(O)N=C(O)C1C | 100 ± 1 | +16 ± 1 |

N#CCSN1CN1

| product | barrier (kcal/mol) | reaction energy (kcal/mol) |
|---|---|---|
| N#CCSNC=N | 36 ± 1 | -44 ± 1 |
| N#C[CH-]/[S+]=N/CN | 48 ± 1 | -14 ± 1 |